Lowest calculated barriers found (gas phase, electronic energies; relative to the pair in contact; products in contact; from a machine-learned potential)

CC=[NH2+].O

| product | barrier (kcal/mol) | reaction energy (kcal/mol) | kind |
|---|---|---|---|
| CC([NH3+])O | 33.2 ± 0.3 | 0.5 ± 0.3 | addition |
| [NH3+]CCO | 62.5 ± 0.3 | 1.3 ± 0.3 |  |
| OC1C[NH2+]1.[H][H] | 85.9 ± 0.3 | 50.0 ± 0.3 |  |

C=[N+]([O-])[O-].O=CC1=CC1

| product | barrier (kcal/mol) | reaction energy (kcal/mol) | kind |
|---|---|---|---|
| O=[N+]([O-])CC1C/C1=C\[O-] | 4.1 ± 0.7 | -29.2 ± 0.6 | addition |
| C[N+](=O)[O-].O=CC1=[C-]C1 | 18.5 ± 0.6 | 11.6 ± 0.6 | hydrogen transfer between molecules |
| C=CC(=O)C=O.C=N[O-] | 29.6 ± 0.7 | -38.1 ± 2.1 |  |
| C=C(C=O)C([O-])[N+](=C)[O-] | 32.4 ± 0.6 | -63.5 ± 0.7 |  |